[R]CN=C=S with hydrogen fluoride (addition): calculated barriers for 20 substituents R (gas phase, no zero-point energy; relative to separate molecules; lowest routes found)

R = cyano: F.N#CCN=C=S → N#CC/N=C(\F)S

barrier, kJ/mol
F.FCN=C=S → FC/N=C(\F)S: 169 ± 2
F.FC(F)CN=C=S → F/C(S)=N\CC(F)F: 163 ± 2
F.N#CCCN=C=S → N#CCC/N=C(\F)S: 161 ± 2
F.S=C=NCc1ccncc1 → F/C(S)=N\Cc1ccncc1: 161 ± 3
CC(=O)OCN=C=S.F → CC(=O)OC/N=C(\F)S: 163 ± 3
F.S=C=NCCl → F/C(S)=N\CCl: 171 ± 2
CCCN=C=S.F → CCC/N=C(\F)S: 166 ± 2
F.O=[N+]([O-])CN=C=S → O=[N+]([O-])C/N=C(\F)S: 173 ± 2
F.S=C=NCc1ccco1 → F/C(S)=N\Cc1ccco1: 173 ± 3
C=CCCN=C=S.F → C=CCC/N=C(\F)S: 161 ± 2
F.S=C=NCBr → F/C(S)=N\CBr: 171 ± 2
CS(=O)(=O)CN=C=S.F → CS(=O)(=O)C/N=C(\F)S: 180 ± 3
F.S=C=NCc1ccccc1 → F/C(S)=N\Cc1ccccc1: 161 ± 3
F.S=C=NCCc1ccccc1 → F/C(S)=N\CCc1ccccc1: 171 ± 4
F.NCCN=C=S → NCC/N=C(\F)S: 166 ± 2
F.Fc1ccc(CN=C=S)cc1 → F/C(S)=N\Cc1ccc(F)cc1: 160 ± 4
CC(C)(C)CN=C=S.F → CC(C)(C)C/N=C(\F)S: 167 ± 3
F.N#CCN=C=S → N#CC/N=C(\F)S: 166 ± 2
CS(=O)CN=C=S.F → CS(=O)C/N=C(\F)S: 175 ± 2
CN=C=S.F → C/N=C(\F)S: 163 ± 2